Computed reactions, easiest found (gas phase, no zero-point energy; reactants and products apart)

From CCN/N=C/N.COC(C)C=O
  CCNN(C=N)[C@H](O)[C@@H](C)OC   barrier 9.4 ± 0.8 kcal/mol; reaction energy -12.2 ± 0.8 kcal/mol  (addition)
  CC/N=N/[C@H](N)OC[C@@H](C)OC   barrier 34.3 ± 0.8 kcal/mol; reaction energy -7.2 ± 0.8 kcal/mol  (addition)
  CCN/N=C/NC(C)OC.[CH]O   barrier 101.8 ± 2.2 kcal/mol; reaction energy 63.7 ± 0.8 kcal/mol

From CC1(N)CC1(Cl)Cl
  C=C(Cl)C(C)=N.Cl   barrier 27.9 ± 0.5 kcal/mol; reaction energy -2.3 ± 0.5 kcal/mol  (loss of hydrogen chloride)
  C=C(Cl)C(C)(N)Cl   barrier 28.8 ± 0.5 kcal/mol; reaction energy -14.8 ± 0.5 kcal/mol
  CC(=N)CC(Cl)Cl   barrier 47.2 ± 0.5 kcal/mol; reaction energy -16.5 ± 0.5 kcal/mol
  CC1=CC1(Cl)Cl.N   barrier 64.9 ± 0.5 kcal/mol; reaction energy 30.8 ± 0.5 kcal/mol  (loss of ammonia)
  C=C1CC1(Cl)Cl.N   barrier 76.7 ± 0.5 kcal/mol; reaction energy 30.0 ± 0.5 kcal/mol  (loss of ammonia)
  CC1(Cl)CC1=N.Cl   barrier 86.4 ± 0.5 kcal/mol; reaction energy 22.3 ± 0.5 kcal/mol  (loss of hydrogen chloride)